Calculated relative energies of isomers, kcal/mol (gas phase, no zero-point energy; best shapes found; ±0.6 kcal/mol)

| isomer | energy |
|---|---|
| C=NN/C(C)=C\C(C)O | 0 |
| C/N=N/C(C)=C\C(C)O | 1 |
| C/N=N/[C@@H](C)[C@@H]1O[C@H]1C | 14 |